Calculated relative energies of isomers, kcal/mol (gas phase, no zero-point energy; best shapes found; ±0.7 kcal/mol)

isomer,energy
COC(=O)/N=C(/C)Br,0.0
COC(Br)CN=C=O,6.8
COC(=O)/N=C/CBr,7.2
COC1=NCC(Br)O1,11.3
COCC(Br)N=C=O,12.5
CO/C(O)=N/C=C/Br,22.1
COC(=O)N1CC1Br,22.7

isomer,energy
CC(=O)/C(Br)=C(/S)N(C)C,0.0
CNC(=S)/C(Br)=C(/C)OC,0.8
C/N=C1/S[C@@](C)(OC)[C@H]1Br,6.4
C/N=C(S)\C(Br)=C(\C)OC,13.6
C=N/C(S)=C(/Br)C(C)OC,14.7

isomer,energy
CC[C@@H]1CNP=N[C@H]1CF,0.0
CC[C@@H]1CNPN=C[C@@H]1F,11.0
CC[C@@H]1CNPN2[C@H]1[C@H]2F,22.4
CCC1=CC(F)[N-]P[NH2+]C1,38.0

isomer,energy
FC1CSCC=N1,0.0
FCC1N=CCS1,0.2
C=C/N=C(/F)CS,13.5
C=C(F)/N=C\CS,18.7
C=CNC(F)C=S,21.4

isomer,energy
C[C@H](NCC(=O)O)[C@@H](S)Cl,0.0
CN[C@@H](C)[C@@](S)(Cl)C(=O)O,4.2
C[C@@H]1NCC(O)(O)[C@]1(S)Cl,6.1
C=CC(S)(Cl)C(O)(O)CN,17.5

isomer,energy
C=C1PC[C@@H](CC)[C@H]1OC,0.0
C=C(PC)C(/C=C/C)OC,18.2
C=C[C@@H]1[C@H](OC)[C@@]1(C)PC,25.0
CO[C@@H]1[C@H]2[C@H](C)C[C@]21PC,29.6

isomer,energy
C[C@@]1(Cl)CO[C@H](N)C[C@@]1(C)Cl,0.0
C[C@@](Cl)(C=O)[C@](C)(Cl)CCN,15.3
C[C@@](Cl)(CO)[C@](C)(Cl)CC=N,18.3
C[C@@]1(Cl)CCNOC[C@@]1(C)Cl,45.6

isomer,energy
CC(=N)OC/N=C/C#N,0.0
C=NC(C#N)OC(C)=N,4.6
CC(=O)NN1CC1C#N,19.1
C/C(O)=N\N1CC1C#N,23.2
CC(=O)/N=N/CC=C=N,35.8

isomer,energy
C=NC(CC)NC(=O)CN,0.0
CCC1N=C(CN)OCN1,2.3
C=NC(CC)/N=C(/O)CN,16.8
C=N[C@@H](CC)N[C@]1(O)CN1,38.1
C=NC(CC)[NH2+]/C([O-])=C/N,44.1

isomer,energy
C=N/C=C(/C=C/OC)NC,0.0
C\N=C/C(/C=C/OC)=N\C,1.3
C=NC(=C\NC)/C=C/OC,5.0
C=N[C@@H]1/C(=N\C)C[C@@H]1OC,10.5
C/N=C\C(=C\C1CO1)NC,12.4